Isomers, calculated energies in kJ/mol (electronic energies, gas phase; best shapes found; from a machine-learned potential, ±2 kJ/mol)

C=C(O)C(NS)OCO < C[C@@]1(O)S[C@@H]1NOCO < C=C(O)C(S)NOCO < C=C(O)C([S-])[NH2+]OCO
0, 76, 101, 152

CC1=CCCN=C1 < CC1C=NC=CC1 < CC1C=CCN=C1 < C[C@@]12C=NC[C@@H]1C2 < CC1=CN2CC2C1 < C[C@@]12C=NC[C@H]1C2
0, 7, 11, 38, 82, 320